Computed reactions, easiest found (gas phase, no zero-point energy; reactants and products apart; closed-shell steps only)

{"reactant": "CNC.OCCCO", "reactions_ev": [{"product": "CN(C)CCCO.O", "barrier": 3.25, "reaction_energy": -0.29, "error": 0.03}]}
{"reactant": "CNC.CO", "reactions_ev": [{"product": "CN(C)C.O", "barrier": 3.12, "reaction_energy": -0.47, "error": 0.02}, {"product": "C.C=[NH+][CH2-].O", "barrier": 3.9, "reaction_energy": 1.36, "error": 0.02, "type": "loss of methane"}, {"product": "CN(C)CO.[H][H]", "barrier": 4.2, "reaction_energy": 0.41, "error": 0.02}, {"product": "CN.COC", "barrier": 4.27, "reaction_energy": 0.12, "error": 0.09}]}
{"reactant": "CNC.OCCO", "reactions_ev": [{"product": "CNC.O=CCO.[H][H]", "barrier": 2.39, "reaction_energy": 1.06, "error": 0.02, "type": "loss of hydrogen"}, {"product": "CN(C)CCO.O", "barrier": 2.89, "reaction_energy": -0.43, "error": 0.02}, {"product": "CCO.O.[CH]NC", "barrier": 3.87, "reaction_energy": 1.82, "error": 0.02, "type": "loss of water"}]}
{"reactant": "CBC.O=[N+]([O-])CO", "reactions_ev": [{"product": "CB(C)OC[N+](=O)[O-].[H][H]", "barrier": 0.73, "reaction_energy": -1.24, "error": 0.02}, {"product": "CB(C)ON(O)CO", "barrier": 0.86, "reaction_energy": -2.06, "error": 0.03, "type": "addition"}, {"product": "C[BH-](C)[O+](CO)N=O", "barrier": 1.77, "reaction_energy": -0.25, "error": 0.03}]}
{"reactant": "CBC.CP(C)CO", "reactions_ev": [{"product": "CB(C)C(O)P(C)C.[H][H]", "barrier": 1.3, "reaction_energy": 0.01, "error": 0.02}, {"product": "C.CBC(O)P(C)C", "barrier": 1.51, "reaction_energy": -0.13, "error": 0.02}, {"product": "C.CBCP(C)CO", "barrier": 1.62, "reaction_energy": -0.12, "error": 0.02}]}
{"reactant": "CBC.CS(=O)(=O)CO", "reactions_ev": [{"product": "CB(C)O[SH](C)(=O)CO", "barrier": 1.05, "reaction_energy": 0.4, "error": 0.03, "type": "addition"}, {"product": "C.CB(C)OS(=O)CO", "barrier": 2.25, "reaction_energy": -1.69, "error": 0.03}]}